[1,3] hydrogen shift, calculated (electronic energies, gas phase; closed-shell steps only)

reaction energy in kcal/mol
CN1CC/C1=C(\N)S | CN1CC/C1=C(\[NH3+])[S-] | 20 ± 1
CN1C(=O)CN1S | C[NH+]1C(=O)CN1[S-] | 33 ± 1
CN(N=S)[C@@]1(S)[C@H]2C=C[C@]21C | C[NH+](N=S)C1([S-])C2C=CC21C | 46 ± 2
C/N=C(\Br)NO | CN/C(Br)=N/O | -4 ± 1
NC=C=C=CCCCO | N=CC=C=CCCCO | -11 ± 1
CC[SiH](O)CN | CC[Si-](O)C[NH3+] | 51 ± 1
CC(=O)/C(CN)=C(/Br)CCl | C=C(O)/C(CN)=C(/Br)CCl | 10 ± 1
O=C(CO)C(O)SS | OC/C(O)=C(\O)SS | 11 ± 1
O=CC1C(CCl)[S+]2[BH2-]C12Cl | O/C=C1/C(CCl)[S+]2[BH2-]C12Cl | 6 ± 1
NCC1NC1=O | NCC1N=C1O | 9 ± 1
C/N=C(\F)CO | CN/C(F)=C/O | 13 ± 1
CC(N)(N)C1=CC1=S | CC(N)(N)C1=C=C1S | 28 ± 1
CC[C@@H](O)[C@@](N)(C=O)CF | CC[C@@H](O)[C@@]([NH3+])(C=O)[CH-]F | 71 ± 1
C[C@@H]1CO[C@@H](C=O)O1 | CC1CO/C(=C/O)O1 | 5 ± 1
CC(=O)C#COC(C)=O | C=C(O)OC#CC(C)=O | 25 ± 1